Calculated reactions, lowest barriers found (gas phase, electronic energies; products apart; closed-shell steps only)

reaction, barrier, reaction energy (kJ/mol)
C=CC(C#CC)(CC)N=C >> C#N.C=CC(=C=CC)CC  193 ± 3  -4 ± 3
C=CC(C#CC)(CC)N=C >> C=C=C1[C@H](C)[C@@]1(CC)N=C  239 ± 3  +60 ± 3
C=CC(C#CC)(CC)N=C >> C=C=C1N(C)C1(C=C)CC  274 ± 3  +100 ± 3
N#C/C(=C/Br)C(=O)F >> N#CC1=C(F)OC1Br  245 ± 2  +139 ± 2
N#C/C(=C/Br)C(=O)F >> N#CC(=C=O)C(F)Br  260 ± 2  +64 ± 2
N#C/C(=C/Br)C(=O)F >> N#C/C(F)=C/Br.[C-]#[O+]  326 ± 2  +78 ± 2
N#C/C(=C/Br)C(=O)F >> N=C1C(Br)=C1C(=O)F  410 ± 2  +193 ± 2
NC(N)=C(N)SCO >> C=O.NC(=[NH2+])C(N)[S-]  93 ± 2  +103 ± 2
NC(N)=C(N)SCO >> N=C(N)C(=N)SCO.[H][H]  321 ± 2  +98 ± 2
C/C=C(CN)/N=C\C=C\CC >> C=N.CC=C=NC/C=C/CC  272 ± 3  +149 ± 3
CSCC(C)(C)C(N)CN[SiH3] >> CC1(C)CN([SiH3])CC1N.CS  302 ± 3  +41 ± 3
CSCC(C)(C)C(N)CN[SiH3] >> C=C(C)C(N)CN[SiH3].CSC  344 ± 9  +91 ± 3
CSCC(C)(C)C(N)CN[SiH3] >> CN[SiH3].CSCC(C)(C)C=N  416 ± 3  +79 ± 3
CSCC(C)(C)C(N)CN[SiH3] >> C=N[SiH3].CSCC(C)(C)CN  446 ± 3  +103 ± 3
N/C=C1/CSC(S)=C1Cl >> N/C=C(/CS)C(Cl)=C=S  198 ± 3  +97 ± 3
N/C=C1/CSC(S)=C1Cl >> NC1C/C1=C(/Cl)C(=S)S  203 ± 3  +145 ± 3
N/C=C1/CSC(S)=C1Cl >> C=C1[C@H](N)[C@@]1(Cl)C(=S)S  211 ± 3  +150 ± 3
N/C=C1/CSC(S)=C1Cl >> N=CC1=CC(S)(Cl)SC1  254 ± 3  +18 ± 3
N/C=C1/CSC(S)=C1Cl >> Cl.N=CC1=C=C(S)SC1  269 ± 9  +240 ± 3
N/C=C1/CSC(S)=C1Cl >> N=CC1=C(Cl)C(S)SC1  291 ± 3  +11 ± 3
N/C=C1/CSC(S)=C1Cl >> NCC1=C(Cl)C(=S)SC1  308 ± 3  -33 ± 3